Addition, calculated reaction energy and barrier (gas phase, no zero-point energy; relative to separate molecules; closed-shell steps only; machine-learned potential)

(reaction energy, barrier; kJ/mol)
- CC1OC=CO1.NN1CC1=S → C[C@@H]1OC[C@H](NN2CC2=S)O1: -100 ± 3, 224 ± 3
- C=C1COC1Cl.FC1=C(S)CC1 → C[C@@]1([C@]2(F)CCC2=S)CO[C@H]1Cl: -151 ± 4, 93 ± 4
- COC(=O)OS.FC1=CC=CC1 → O=C(OS)OCC1(F)C=CCC1: -105 ± 4, 217 ± 4
- C#COC#CC.C=C(O)CN=O → C#CO/C=C(\C)O/N=C\C(=C)O: -256 ± 4, 133 ± 4
- NCO/C=C/S.O=NC(=O)Cl → NCOC(C=[SH+])N([O-])C(=O)Cl: -54 ± 9, 15 ± 3
- CC1[BH-]2C=[N+]21.OP1CC=C1Cl → CC1=[N+]2[BH-]1C2C1CP(O)C1Cl: -131 ± 3, 58 ± 3
- CC#CC#CO.FC(=S)C1=CN1 → CC#C/C(=C\O)C1N=C1C(F)=S: -334 ± 4, 49 ± 4
- N=CCCCl.O=C1OCSO1 → OC1(/N=C\CCCl)OCSO1: 6 ± 3, 159 ± 3
- CC/C=C\Cl.NCC1=CN1N → CCC[C@@H](Cl)[C@H]1/C(=C\N)N1N: -221 ± 3, 109 ± 3
- NCO/C=C/S.O=NC(=O)Cl → NCOC(C=[SH+])O/N=C(\[O-])Cl: -1 ± 3, 14 ± 3